Isomers by computed energy, kcal/mol (gas phase, electronic energies; best shapes found; from a machine-learned potential, ±0.5 kcal/mol)

isomer,energy
CC(=N)C=O,0.0
CC1=CON1,61.1
CC1[C]ON1,96.7

isomer,energy
C[C@H]1N=C(F)N(CN)[C@H]1Cl,0.0
CC(/C=N/CN)/N=C(\F)Cl,22.1
CC(=C\NCN)/N=C(\F)Cl,23.1